Loss of hydrogen bromide, calculated (gas phase, no zero-point energy; products apart; closed-shell steps only; ±0.03 eV)

barrier, reaction energy in eV
COCOC(O)Br | Br.COCOC=O | 0.86 | 0.03
CP(Cl)C(=O)OC(N)Br | Br.CP(Cl)C(=O)OC=N | 0.89 | 0.73
C[C@@]1(Cl)N[C@@H](Br)C1=O | Br.CC1(Cl)N=CC1=O | 1.37 | 0.81
CC(N)(Br)C#CC=O | Br.CC(N)=C=C=C=O | 1.46 | 1.01
CC(C)(C)[C@@](C)(Br)[C@H](F)CN | Br.C=C(C(F)CN)C(C)(C)C | 2.03 | 0.83
CO[C@@H](Br)[C@H]1O[C@]1(C)Cl | Br.CO/C=C1\OC1(C)Cl | 2.19 | 1.30
C/N=C(\CBr)OC | Br.C=NC(=C)OC | 2.39 | 1.09
C=CS[C@@](C)(Cl)[C@@H](C)Br | Br.C=CSC(C)(Cl)C=C | 2.40 | 0.96
NCCS[C@@](F)(Br)[C@H](Br)CS | Br.NCCSC(F)(Br)/C=C/S | 2.53 | 0.78
O[C@@H]1OC(=S)C[C@H]1Br | Br.OC1C=CC(=S)O1 | 2.56 | 0.75
C[C@@]1(Br)CN[C@@H]1Cl | Br.C=C1CNC1Cl | 2.68 | 1.03
CCC(Br)=C(F)F | Br.CC=C=C(F)F | 3.43 | 1.48